[1,3] hydrogen shift, calculated reaction energy (gas phase, electronic energies; closed-shell steps only; from a machine-learned potential, ±0.6 kcal/mol)

reaction energy in kcal/mol
CCC1=C(Cl)CC(N)P1>>CCC1=P[C@H](N)C[C@H]1Cl  -1.0
CN(C)C(O)C(=O)O>>CN(C)C(O)=C(O)O  22.6
C=NC=C=C(N)F>>C=N/C=C\C(=N)F  -28.8
CN/C=N/C(S)(CBr)ON>>CN/C=[NH+]/C([S-])(CBr)ON  12.3
CC(S)=C=C=CC(C)C>>CC(=S)C=C=CC(C)C  -13.2
CC1CNN1C(N)=S>>CC1CNN1C(=N)S  13.6
CC(=S)[C@H](O)[C@@](C)(N)NN>>CC(=S)[C@H](O)[C@@](C)([NH3+])[N-]N  44.7
CCN(C)CC(O)=S>>CCN(C)/C=C(\O)S  12.7
NC(=O)C1CCCC1>>NC(O)=C1CCCC1  22.1
CC(=O)N[C@H]1CC[C@@H](N(C)C)C1>>C/C(O)=N\[C@H]1CC[C@@H](N(C)C)C1  14.8